Calculated reactions, lowest barriers found (gas phase, electronic energies; products apart; from a machine-learned potential, ±3 kJ/mol)

# C=CC/C=N/OC(=O)CF
1. C=CCC#N.O=C(O)CF; activation energy 147 kJ/mol; reaction energy -147 kJ/mol
2. C=C/C=C/NOC(=O)CF; activation energy 268 kJ/mol; reaction energy 18 kJ/mol
3. C=CC/C=N/O/C(O)=C\F; activation energy 309 kJ/mol; reaction energy 102 kJ/mol
4. CC1C/C1=N\OC(=O)CF; activation energy 313 kJ/mol; reaction energy 71 kJ/mol